Calculated reactions, lowest barriers found (electronic energies, gas phase; relative to the pair in contact; products in contact; ±0.7 kcal/mol)

**CC(=O)Cl.CC(=O)[O-]**

| product | barrier (kcal/mol) | reaction energy (kcal/mol) |
|---|---|---|
| C=C([O-])Cl.CC(=O)O | 2.9 | -3.2 |
| COC(C)=O.[C-]#[O+].[Cl-] | 35.5 | -1.2 |

* * *

**CC(=O)[O-].O=C(Cl)Cc1cccs1**

| product | barrier (kcal/mol) | reaction energy (kcal/mol) |
|---|---|---|
| CC(=O)OC(=O)Cc1cccs1.[Cl-] | 1.2 | -18.9 |
| CC(=O)O.[O-]/C(Cl)=C/c1cccs1 | 3.8 | -2.1 |
| CC(=O)O/C(=C/C=C\[S-])CC(=O)Cl | 58.0 | 19.7 |
| C=C([O-])O[C@H]1C=CS[C@@H]1CC(=O)Cl | 62.4 | 34.0 |

* * *

**CC(=O)[O-].CSCC(=O)Cl**

| product | barrier (kcal/mol) | reaction energy (kcal/mol) |
|---|---|---|
| CSCC(=O)OC(C)=O.[Cl-] | 2.3 | -17.0 |
| CSC(=O)COC(C)=O.[Cl-] | 27.7 | -10.4 |

* * *

**CC#[O+].CSCC(=O)Cl**

| product | barrier (kcal/mol) | reaction energy (kcal/mol) |
|---|---|---|
| CC(=O)Cl.CSCC#[O+] | 9.7 | -0.8 |